Substituent effects on [R]C=CC#N with water (addition), calculated (gas phase, electronic energies; relative to separate molecules; closed-shell steps only; lowest routes found; ±0.5 kcal/mol)

R = difluoromethyl: N#C/C=C\C(F)F.O → N=C=CC(O)C(F)F

| R | barrier (kcal/mol) | reaction energy (kcal/mol) |
|---|---|---|
| chloromethyl | 54.8 | +11.6 |
| difluoromethyl | 57.4 | +10.6 |
| allyl | 58.7 | +14.0 |
| H | 60.1 | +14.0 |
| ethyl | 60.5 | +14.3 |
| ethynyl | 64.2 | +17.6 |